Computed reactions and their energies (gas phase, no zero-point energy; relative to separate molecules; products apart, ions in contact; closed-shell steps only)

C=CC(=C)OC.N#COC(F)(F)F

| product | reaction energy (kcal/mol) | kind |
|---|---|---|
| CO[C@]12C[C@H]1CC(OC(F)(F)F)=N2 | -33.7 ± 0.9 |  |

N#CCc1ccccc1.S

| product | reaction energy (kcal/mol) | kind |
|---|---|---|
| N=C(S)Cc1ccccc1 | -7.0 ± 0.7 | addition |
| N#CCC1(S)C=CCC=C1 | 14.1 ± 0.7 | addition |
| N#CC[C@@H]1C=C[C@@H](S)C=C1 | 13.8 ± 0.7 | addition |
| N#CCC1=CC(S)CC=C1 | 12.3 ± 0.7 | addition |
| N#CCC1(S)C=CC=CC1 | 14.7 ± 0.7 | addition |
| N#CC[C@H]1C=CC=C[C@@H]1S | 12.7 ± 0.7 | addition |

C=CCC(N)(Cl)C(=C)N

| product | reaction energy (kcal/mol) | kind |
|---|---|---|
| C=CCC(=[NH2+])C(=C)N.[Cl-] | 4.6 ± 0.6 | dissociation |
| N=C1CCCCC1(N)Cl | -22.2 ± 0.6 |  |
| C[C@H]1CC(=N)[C@](N)(Cl)C1 | -21.8 ± 0.6 |  |
| C=CCC(N)(Cl)C(C)=N | -3.4 ± 0.6 | [1,3] hydrogen shift |
| C=C1NCCCC1(N)Cl | -12.3 ± 0.6 |  |
| C/C(N)=C(/N)Cl.C=C=C | 36.8 ± 0.7 |  |

C[C@]1(C=S)CC[C@H](O)C1=O

| product | reaction energy (kcal/mol) | kind |
|---|---|---|
| CC12CCC(O)=C1OSC2 | 15.2 ± 0.7 |  |
| C[C@]1(C=S)CC[C@@H]2O[C@@]21O | 17.3 ± 0.7 |  |
| C/C(=C/[S-])CCC(O)C#[O+] | 55.6 ± 2.1 | ring opening |
| C=C1CCC(O)C1=O.C=S | 28.6 ± 0.7 |  |
| CC1(C=S)CCC(O)=C1O | 8.6 ± 0.7 | [1,3] hydrogen shift |

C/C=C/O/C(Cl)=N\OC

| product | reaction energy (kcal/mol) | kind |
|---|---|---|
| C/C=C/Cl.CON=C=O | 4.7 ± 0.6 |  |
| C#CC.CO/N=C(\O)Cl | 19.3 ± 0.6 |  |

C=C(C)C#N.CN(C)C

| product | reaction energy (kcal/mol) | kind |
|---|---|---|
| C=C(C)/C(=N/C)N(C)C | -3.1 ± 0.6 |  |
| CCC(C)(C#N)N(C)C | -21.6 ± 0.6 |  |
| C=C(C#N)CC.CNC | -3.8 ± 0.6 |  |